Lowest calculated barriers found (gas phase, electronic energies; reactants and products apart)

reaction, barrier, reaction energy (kJ/mol)
CC(N)(O)Br.N=C(Cl)CF -> CC(O)(Br)NC(=N)CF.Cl | 143 ± 3 | -50 ± 3
N#CC(=C=O)N1NS1 -> N#CC(=C=O)/N=[NH+]/[S-] | 86 ± 9 | -75 ± 2
N#CC(=C=O)N1NS1 -> N#CC(=C=O)/N=[NH+]\[S-] | 102 ± 10 | -83 ± 2
N#CC(=C=O)N1NS1 -> N#Cc1ns[nH]c1=O | 138 ± 9 | -317 ± 2